Calculated relative energies of isomers, kJ/mol (gas phase, no zero-point energy; best shapes found)

| isomer | energy |
|---|---|
| C=C=C(CC=O)C(=C)O | 0 |
| C=C(O)C#CCCC=O | 4 ± 2 |
| C=C(O)C#C/C=C/CO | 45 ± 2 |
| C=C(O)C#C/C=C\CO | 47 ± 2 |
| C=C(O)C#CCC1CO1 | 99 ± 2 |
| C=C1O/C1=C/CC1CO1 | 177 ± 2 |

---

| isomer | energy |
|---|---|
| C/C=C(CO)/C(C)=C(/C)N | 0 |
| CC/C(CO)=C(/C)C(C)=N | 3 ± 3 |
| CC1=C(CO)[C@@H](C)[C@@]1(C)N | 27 ± 3 |